Loss of ammonia, calculated (gas phase, electronic energies; closed-shell steps only; machine-learned potential)

(barrier; kJ/mol)
C#CP(N)/C(=C\N)C(C)(C)N → C#C/P=C(/C=N)C(C)(C)N.N: 138 ± 3
CNCC(N)(O)CC=O → CNCC(=O)CC=O.N: 154 ± 3
NC(O)CNO → N.O=CCNO: 159 ± 2
CS/C(=C\N)C(N)O → CS/C(C=O)=C\N.N: 166 ± 2
NCC(=C=C(N)O)CC=O → N.NCC(=C=C=O)CC=O: 171 ± 3
CC(C)CNCN → C=NCC(C)C.N: 250 ± 2
C[C@@H]1[C@@H](C#N)CCN1N → C[C@H]1N=CC[C@@H]1C#N.N: 269 ± 9
CC([SiH3])NN → CC(=N)[SiH3].N: 278 ± 2
CON1CC[C@@H](N)[C@@H]1C → CON1CC=CC1C.N: 301 ± 3
CCN(C)[C@@]1(F)C[C@@]1(C)N → C=C1CC1(F)N(C)CC.N: 323 ± 3